Lowest calculated barriers found (electronic energies, gas phase; reactants and products apart)

{"reactant": "Cl/C=C1\\CN1.N[C@@H]1C[C@H](Br)C1", "reactions_kj_mol": [{"product": "ClCC1=NC1.N[C@@H]1C[C@H](Br)C1", "reaction_energy": -20, "barrier": 127, "error": 3}]}

---

{"reactant": "C=CC(C)(CC)O/C=N/OBr", "reactions_kj_mol": [{"product": "Br.C=CC(C)(CC)OC#[N+][O-]", "reaction_energy": 34, "barrier": 81, "error": 3, "type": "loss of hydrogen bromide"}, {"product": "CC[C@]1(C)O[C@H](N=O)C[C@@H]1Br", "reaction_energy": -168, "barrier": 197, "error": 9}, {"product": "C=C=C(C)CC.O=CNOBr", "reaction_energy": 76, "barrier": 212, "error": 3}, {"product": "C/C=C(\\C)O/C=N/OBr.C=C", "reaction_energy": 105, "barrier": 257, "error": 3, "type": "loss of ethylene"}]}